Loss of ammonia, calculated (electronic energies, gas phase; products apart; closed-shell steps only)

barrier, reaction energy in kcal/mol
CS/C(=C\F)C(C)(C)N>>C=C(C)/C(=C/F)SC.N  71.4 ± 0.6  14.8 ± 0.6
C[C@H](CN)[C@@H](C)OC#N>>C=C(C)C(C)OC#N.N  71.1 ± 0.6  13.9 ± 0.6
C[C@]1(S)C[C@H](N)C1>>CC1(S)C=CC1.N  70.0 ± 0.5  20.5 ± 0.5
C=NC(CO)CC(=N)N>>C=NC(C=C=N)CO.N  88.3 ± 0.6  40.1 ± 0.6
CN[C@@H](N)[C@@H](C)NN>>CNC(N)C(C)=N.N  77.7 ± 0.6  -15.8 ± 0.6
NC/C(N)=C(/N)CNN>>N.N=C/C(N)=C(/N)CN  71.4 ± 0.6  -22.3 ± 0.6
C=C(C=O)C(N)(N)NO>>C=C(C=O)/C(N)=N/O.N  58.5 ± 0.6  -3.2 ± 0.6
C[C@H](Cl)C(=N)NC[C@@H](C)N>>C=CCNC(=N)C(C)Cl.N  81.1 ± 0.7  19.0 ± 0.7
BC1=COCC1(N)O>>BC1=COCC1=O.N  41.6 ± 0.6  3.8 ± 0.6
CCO/C(N)=C(\C=O)ON>>CCOC(=N)C(=O)C=O.N  20.9 ± 2.1  -31.7 ± 0.7
NC(O)CCS>>N.O/C=C/CS  69.1 ± 0.4  18.3 ± 0.4
C[Si@@H]1CN[C@@H](N)CN1>>C[SiH]1CN=CCN1.N  61.6 ± 0.6  14.3 ± 0.6